Computed reactions, easiest found (electronic energies, gas phase; closed-shell steps only; machine-learned potential, ±3 kJ/mol)

From C=C1O[C@@H](C)[C@]1(C)C#N

| product | barrier (kJ/mol) | reaction energy (kJ/mol) |
|---|---|---|
| C#COC(C)C(C)=C=N | 348 | 205 |
| C=COC(=C)C(C)=C=N | 353 | 104 |